Lowest calculated barriers found (gas phase, no zero-point energy; relative to separate molecules; products apart, ions in contact; closed-shell steps only; from a machine-learned potential)

# CC1=CN1O[SiH3]

| product | barrier (eV) | reaction energy (eV) | kind |
|---|---|---|---|
| CC1=NC1.O=[SiH2] | 0.65 ± 0.02 | -1.12 ± 0.02 |  |
| CC1(O[SiH3])C=N1 | 0.66 ± 0.02 | -2.29 ± 0.02 | [1,3] shift of a group |
| CC1=NC1O[SiH3] | 0.70 ± 0.02 | -2.46 ± 0.02 | [1,3] shift of a group |

# CC1CB1O.N=C(F)C=O

| product | barrier (eV) | reaction energy (eV) | kind |
|---|---|---|---|
| C[C@@H]1CB1O[C@](N)(F)C=O | 1.49 ± 0.03 | -0.68 ± 0.03 | addition |

# C/N=C1/CNO1.O=NC(=S)CO

| product | barrier (eV) | reaction energy (eV) | kind |
|---|---|---|---|
| C=N[C@@]1(S[C@@H](CO)N=O)CNO1 | 0.97 ± 0.09 | -0.53 ± 0.09 | addition |
| C=NC1(ONC(=S)CO)CNO1 | 1.06 ± 0.09 | -1.44 ± 0.09 | addition |

# NN=C=CCO

| product | barrier (eV) | reaction energy (eV) | kind |
|---|---|---|---|
| C#CNN.C=O | 2.16 ± 0.02 | +1.54 ± 0.02 | loss of formaldehyde |
| C=C/C(O)=N/N | 2.40 ± 0.02 | -1.22 ± 0.02 | [1,3] shift of a group |
| N=N/C=C/CO | 2.56 ± 0.02 | -0.34 ± 0.02 | [1,3] hydrogen shift |
| C=C=NN.C=O | 2.93 ± 0.02 | +0.83 ± 0.02 | loss of formaldehyde |

# C1C[C@H]2NO[C@@H]12.CC1=NC1N=O

| product | barrier (eV) | reaction energy (eV) | kind |
|---|---|---|---|
| C[C@@]1(N2O[C@H]3CC[C@H]32)N[C@H]1N=O | 1.16 ± 0.04 | -1.19 ± 0.04 | addition |

# C#C[C@@]1(C#CC)C[C@@H]1CC

| product | barrier (eV) | reaction energy (eV) | kind |
|---|---|---|---|
| C#CC(=C=CC)C/C=C/C | 1.72 ± 0.02 | -0.24 ± 0.02 |  |
| C#CC(=C=C=C)C(C)CC | 3.32 ± 0.02 | +0.03 ± 0.02 |  |
| C=C1[C@]2(CC)C[C@]12C#CC | 3.75 ± 0.09 | +0.28 ± 0.02 |  |

# C=C1OC(NC)OC1=S

| product | barrier (eV) | reaction energy (eV) | kind |
|---|---|---|---|
| C=C(O/C=N/C)C(O)=S | 1.22 ± 0.03 | +0.37 ± 0.03 |  |
| C=C(O)C(=S)O/C=N/C | 1.95 ± 0.03 | +0.51 ± 0.03 |  |
| C/N=C/OC(=S)C(C)=O | 2.02 ± 0.03 | +0.23 ± 0.03 |  |
| C/N=C\OC(=S)C(C)=O | 3.00 ± 0.03 | +0.39 ± 0.03 |  |

# C=C1C[C@@](F)(OCN)C[C@@H]1F

| product | barrier (eV) | reaction energy (eV) | kind |
|---|---|---|---|
| C=C1C=C(OCN)CC1F.F | 2.12 ± 0.03 | +0.47 ± 0.03 | loss of hydrogen fluoride |
| C=C1CC(OCN)=CC1F.F | 2.16 ± 0.03 | +0.77 ± 0.03 | loss of hydrogen fluoride |
| C=C1C=C(F)CC1F.C=O.N | 2.51 ± 0.03 | +1.54 ± 0.03 |  |
| C=C1C[C@](N)(F)C[C@@H]1F.C=O | 3.74 ± 0.03 | +0.67 ± 0.03 | loss of formaldehyde |

# CC(=N)SN=O.S=NC1CN1

| product | barrier (eV) | reaction energy (eV) | kind |
|---|---|---|---|
| CC(N)(SN=O)S/N=C1/CN1 | 1.13 ± 0.09 | -1.12 ± 0.09 | addition |
| C=C(NN(S)C1CN1)SN=O | 1.61 ± 0.09 | +0.06 ± 0.09 | addition |

# FCC1(C(=S)NP)CC1

| product | barrier (eV) | reaction energy (eV) | kind |
|---|---|---|---|
| FCC1(/C(S)=N\P)CC1 | 1.78 ± 0.03 | +0.63 ± 0.03 | [1,3] hydrogen shift |
| CCC1(CF)S/C1=N\P | 2.64 ± 0.03 | +0.42 ± 0.03 |  |
| CC/C(=C/F)C(=S)NP | 2.94 ± 0.09 | -0.19 ± 0.03 |  |
| FC1(C(=S)NP)CCC1 | 3.19 ± 0.03 | -0.21 ± 0.03 |  |

# CC1=CC[O+]2[BH2-]C12C

| product | barrier (eV) | reaction energy (eV) | kind |
|---|---|---|---|
| CC1=CCOBC1C | 0.67 ± 0.03 | -2.03 ± 0.02 |  |
| BO/C(C)=C(/C)C=C | 1.47 ± 0.03 | -0.98 ± 0.03 |  |
| C=C1[BH2-][OH+]CC=C1C | 1.83 ± 0.03 | -0.04 ± 0.02 |  |

# CC1(Br)OOO1

| product | barrier (eV) | reaction energy (eV) | kind |
|---|---|---|---|
| CC(=O)[O+]=O.[Br-] | 0.83 ± 0.09 | -0.98 ± 0.09 | loss of bromide |
| Br.C=C1OOO1 | 1.71 ± 0.02 | +0.97 ± 0.02 | loss of hydrogen bromide |